Loss of ethane: 10 computed examples (gas phase, electronic energies; products apart; closed-shell steps only; machine-learned potential)

(barrier, reaction energy; kJ/mol)
CCC(=O)CSC(C)O → CC.CC1OC(=O)CS1: 303 ± 3, -1 ± 3
CCC(O)(O)C(C)(C)O → CC.CC(C)(O)C(=O)O: 328 ± 2, -5 ± 2
C/C=C(\CCC)C(=S)CC → C=CC(=C)C(=S)CC.CC: 336 ± 9, 102 ± 3
CC[C@@](C)(O)[C@@](C)(OC)[SiH2][SiH3] → CC.COC(C)([SiH2][SiH3])C(C)=O: 338 ± 3, 30 ± 3
CCC(O)(CO)C(N)=C=O → CC.NC(=C=O)C(=O)CO: 341 ± 3, 17 ± 3
BC(C)C(O)(CC)CC → BC(C)C(=O)CC.CC: 359 ± 3, 35 ± 3
CC[C@@H](O)[C@H](C)NC → CC.CNC(C)C=O: 381 ± 2, 66 ± 2
C=C(C)OCN1NC1(O)CC → C=C(C)OCN1NC1=O.CC: 412 ± 3, 74 ± 3
C=CNC(C)(CC)SC → C=C/N=C(\C)SC.CC: 425 ± 3, 51 ± 3
C=C[C@@](C)(O)N[C@H](C)CC → C=CC(C)(O)/N=C\C.CC: 466 ± 3, 82 ± 3